Calculated reactions (gas phase, no zero-point energy; relative to separate molecules; machine-learned potential, ±0.8 kcal/mol)

From BC(C)(C)O.C#CN1CC1N
* BC(C)(C)OC(=C)N1CC1N, Ea = 45.1 kcal/mol
* BC(C)(C)OC[C]N1CC1N, Ea = 57.4 kcal/mol